Loss of hydrogen chloride, calculated (gas phase, electronic energies; products apart; closed-shell steps only; machine-learned potential)

(barrier, reaction energy; kcal/mol)
CN[C@H](Cl)[C@H](Cl)NC → C/N=C/C(Cl)NC.Cl: 26.6 ± 0.6, 17.0 ± 0.6
COCOC(N)(F)Cl → COCOC(=N)F.Cl: 27.6 ± 0.6, 8.5 ± 0.6
ClC1CPN1 → C1C2N=[PH]12.Cl: 28.7 ± 0.4, 19.2 ± 0.3
C=CN(CCCN)NCl → C=CN(N)CCC=N.Cl: 31.2 ± 0.7, -4.9 ± 0.7
CC1=CCCCOC1Cl → CC1=COCCC=C1.Cl: 36.2 ± 0.6, 13.2 ± 0.6
CCC[C@](S)(Cl)[C@@H](C)NC → CC/C=C(\S)C(C)NC.Cl: 38.6 ± 0.7, 16.2 ± 0.7
CCC[C@](S)(Cl)[C@@H](C)NC → CCCC(=S)C(C)NC.Cl: 39.3 ± 0.7, 14.1 ± 0.7
CC(=C1CCC1)C(C)Cl → C=CC(C)=C1CCC1.Cl: 48.0 ± 0.7, 17.3 ± 0.6
C=CC(C)(Cl)[SiH2]F → C=C=C(C)[SiH2]F.Cl: 58.6 ± 0.5, 26.1 ± 0.5
CC(=C=C=O)C(Cl)CF → CC(=C=C=O)/C=C/F.Cl: 61.5 ± 0.6, 13.8 ± 0.6
C=C(CCO)C(C)([SiH3])Cl → C=C(CCO)C(C)=[SiH2].Cl: 64.5 ± 2.1, 30.6 ± 0.6
CO[C@H](C)[C@@H](Cl)C(O)(O)F → CO/C(C)=C\C(O)(O)F.Cl: 67.3 ± 0.7, 16.3 ± 0.7
C/C(Cl)=C\CC[SiH3] → CC#CCC[SiH3].Cl: 68.2 ± 0.5, 28.2 ± 0.5
N=C(O)CCl → Cl.OC1=NC1: 78.2 ± 0.4, 49.0 ± 0.3